Calculated reactions (gas phase, electronic energies; relative to separate molecules; machine-learned potential)

CSC(=O)CCCO.O=[O+][O-]

| product | barrier (kcal/mol) |
|---|---|
| C[S+]=O.O=C(CCCO)O[O-] | 14.9 ± 0.8 |
| O=C(CCCO)SCOOO | 22.2 ± 2.1 |
| CSC(=O)C(CCO)OOO | 24.7 ± 2.1 |

* * *

CSC(=O)COc1ccccc1.O=[O+][O-]

| product | barrier (kcal/mol) |
|---|---|
| O=C(COc1ccccc1)SCOOO | 25.0 ± 2.3 |

* * *

CSC(=O)CCC(C)=O.O=[O+][O-]

| product | barrier (kcal/mol) |
|---|---|
| CC(=O)CCC(=O)SCOOO | 23.1 ± 2.2 |

* * *

CSC(=O)Cc1ccc(F)cc1.O=[O+][O-]

| product | barrier (kcal/mol) |
|---|---|
| CSC(=O)CC1=CC=C(F)[C@@H]2OOO[C@H]12 | 14.6 ± 1.1 |
| C=[S+]C(=O)Cc1ccc(F)cc1.[O-]OO | 25.5 ± 2.3 |
| CSC(=O)Cc1ccc(F)cc1OOO | 35.7 ± 2.3 |

* * *

CSC(=O)CO.O=[O+][O-]

| product | barrier (kcal/mol) |
|---|---|
| C[S+]=O.O=C(CO)O[O-] | 8.5 ± 0.7 |
| C=[S+]C(=O)CO.[O-]OO | 26.1 ± 2.1 |

* * *

CSC(=O)CC(=O)O.O=[O+][O-]

| product | barrier (kcal/mol) |
|---|---|
| O=C(O)CC(=O)SCOOO | 25.9 ± 2.1 |
| CSC(=O)C(OOO)C(=O)O | 29.5 ± 2.2 |